Calculated reaction energies (electronic energies, gas phase; relative to the pair in contact; products in contact; closed-shell steps only; ±0.7 kcal/mol)

COP(=O)([O-])O.O=NO
- CON=O.O=P([O-])(O)O: energy change +8.1 kcal/mol

C1=C(C2CO2)C1.C=[N+]([O-])[O-]
- O=[N+]([O-])CC1C/C1=C\C[O-]: energy change -27.4 kcal/mol
- O=[N+]([O-])CC(C[O-])C1=CC1: energy change -21.3 kcal/mol
- O=[N+]([O-])CCC([O-])C1=CC1: energy change -26.2 kcal/mol

C=CNC(C)=O.C=[N+]([O-])[O-]
- C=CNC(C)([O-])C[N+](=O)[O-]: energy change +24.8 kcal/mol
- C=CNC(=C)[O-].C[N+](=O)[O-]: energy change +25.0 kcal/mol
- CC(=O)NC([O-])CCN=O: energy change -6.8 kcal/mol
- CC(=O)NC(C[O-])CN=O: energy change +0.9 kcal/mol
- C[N+](=O)[O-].[CH-]=CNC(C)=O: energy change +49.9 kcal/mol